Easiest reactions found, calculated (gas phase, electronic energies; relative to separate molecules; products apart, ions in contact; ±0.7 kcal/mol)

**CPN1CCCC1(Cl)Cl**

| product | barrier (kcal/mol) | reaction energy (kcal/mol) |
|---|---|---|
| CPN1CCC=C1Cl.Cl | 24.0 | 19.0 |
| CP[NH+]1CCC=C1Cl.[Cl-] | 80.1 | 34.6 |
| C=CCC(Cl)(Cl)NPC | 86.5 | 13.6 |


**C=COC1NC(C)=C1C**

| product | barrier (kcal/mol) | reaction energy (kcal/mol) |
|---|---|---|
| C=CO/C=C(\C)C(C)=N | 28.2 | -17.9 |
| CC1=CNC1(C)CC=O | 34.4 | -14.8 |
| CC1=N[C@H]2O[C@@H](C)[C@@]12C | 45.6 | -8.4 |
| CC1=C(C)N=C1.CC=O | 51.0 | 32.8 |


**BrCCC1=CS1.O=CSC#CBr**

| product | barrier (kcal/mol) | reaction energy (kcal/mol) |
|---|---|---|
| O=CSC1=C(Br)C1C(=S)CCBr | 13.8 | -50.7 |
| O=C[C@H]1S[C@@]1(CCBr)SC#CBr | 15.5 | -51.2 |
| O=CS/C(=C/SC#CBr)CCBr | 17.1 | -53.4 |


**C#CC(=C/C)/C(C)=C\Cl**

| product | barrier (kcal/mol) | reaction energy (kcal/mol) |
|---|---|---|
| C#C/C(C=C)=C(\C)CCl | 42.0 | -0.9 |
| C#CC1=C(C)[C@H](Cl)[C@H]1C | 52.2 | 0.7 |
| C.C#CC(=C=CCl)C=C | 94.5 | 37.4 |


**C[C@H]1N2CO[C@@]2(C)C1(C)C**

| product | barrier (kcal/mol) | reaction energy (kcal/mol) |
|---|---|---|
| C=NC(C)C(C)(C)C(C)=O | 33.6 | -27.6 |
| C=O.CC1=NC(C)C1(C)C | 35.0 | 2.5 |
| C=CC(C)(C)C1(C)NCO1 | 81.4 | -4.6 |


**C/C=C(\C)O.CSCN=S**

| product | barrier (kcal/mol) | reaction energy (kcal/mol) |
|---|---|---|
| C=CC(C)(O)SNCSC | 5.9 | -31.6 |
| C/C=C(\C)OSNCSC | 31.3 | -26.2 |